Loss of hydrogen chloride: 6 computed examples (gas phase, electronic energies; products apart; closed-shell steps only; ±0.7 kcal/mol)

(barrier, reaction energy; kcal/mol)
CC(S)(CN)CCl → CCC(=S)CN.Cl: 65, +14
C=C(Cl)N(C#CC)C#CC → C#CN(C#CC)C#CC.Cl: 63, +39
CC1C=C(CCl)CN1 → C=C1CN=C(C)C1.Cl: 64, +6
C[C@]1(Cl)OCCC(=O)[C@@H]1Cl → C=C1OCCC(=O)C1Cl.Cl: 41, +23
C[C@H]1[C@@H](Cl)C=CC[C@]1(C)Cl → C[C@H]1C=CC=C[C@]1(C)Cl.Cl: 46, +17
C#CC(Cl)(CN)CBr → C#C/C(=C\N)CBr.Cl: 53, +6